Loss of hydrogen chloride, calculated barrier and reaction energy (gas phase, electronic energies; products apart; from a machine-learned potential, ±0.6 kcal/mol)

barrier, reaction energy in kcal/mol
OC(Cl)N1CCSC1 | Cl.O=CN1CCSC1 | 8.2 | -2.8
CC(O)(Cl)CN | C=C(O)CN.Cl | 31.1 | 22.9
OCC(=S)CC(O)Cl | Cl.O=CCC(=S)CO | 37.9 | 13.6
CC(C)(Cl)OC#CN | C=C(C)OC#CN.Cl | 44.9 | 19.9
CC[C@@]1(Cl)P[C@@H](C)N([SiH3])[C@H]1C | C/C=C1/P[C@@H](C)N([SiH3])[C@H]1C.Cl | 49.5 | 17.4
C=CC(C)(Cl)/C(C)=C/C | C=C=C(C)/C(C)=C/C.Cl | 50.1 | 24.3